Calculated reaction energies (electronic energies, gas phase; reactants and products apart; ±0.6 kcal/mol)

product, reaction energy (kcal/mol)

CN.CN(C)CC(=O)OO
CN(C)CC(=O)O.C[NH2+][O-]	-9.4
CNC(=O)CN(C)C.OO	-5.4
CN(C)CC(O)(CN)OO	-7.5  (addition)

CCC(O)(C=O)NS
CCC(=O)C=O.NS	14.1
CC[C@@]1(O)NS[C@H]1O	8.2
C=O.CC/C(O)=[NH+]/[S-]	13.4  (loss of formaldehyde)
CC[C@@]1(NS)O[C@@H]1O	14.3
CC/C(C=O)=N\S.O	6.2  (loss of water)
CC/C(C=O)=N/S.O	11.2  (loss of water)
C=C.O/C=C(/O)NS	38.1  (loss of ethylene)
C/C=C(/C=O)NS.O	10.5  (loss of water)